Computed reactions and their energies (gas phase, no zero-point energy; products apart; closed-shell steps only; machine-learned potential, ±0.6 kcal/mol)

reaction, reaction energy (kcal/mol)
C=C=C=C1CCCC1 >> CC#CC1=CCCC1  -13
C=C=C=C1CCCC1 >> C=C=C1[C@@H]2CCC[C@H]12  +12
C=C=C=C1CCCC1 >> C=C=C[C@]12CC[C@H]1C2  +21
COCC(S)(Cl)C=N >> COCC(=S)C=N.Cl  +14
COCC(S)(Cl)C=N >> CO/C=C(/S)C=N.Cl  +8
COCC(S)(Cl)C=N >> COCC1(Cl)[CH-][N+]#[SH2]1  +70
COCC(S)(Cl)C=N >> COC.N=CC(=S)Cl  +20